Calculated reaction energies (gas phase, electronic energies; reactants and products apart; closed-shell steps only; machine-learned potential, ±0.5 kcal/mol)

{
 "reactant": "C=C1BC=NO1.O/C=C/C(O)=S",
 "reactions_kcal_mol": [
  {
   "product": "O=C[C@H](C[C@H]1BC=NO1)C(O)=S",
   "reaction_energy": -20,
   "type": "addition"
  },
  {
   "product": "C=NOC(=C)BO/C=C/C(O)=S",
   "reaction_energy": -27
  }
 ]
}

{
 "reactant": "CCNC(NN)C(=O)OC",
 "reactions_kcal_mol": [
  {
   "product": "CCN/C(NN)=C(/O)OC",
   "reaction_energy": 25,
   "type": "[1,3] hydrogen shift"
  }
 ]
}

{
 "reactant": "COc1ccc(C(CO)CC#N)cc1",
 "reactions_kcal_mol": [
  {
   "product": "COc1ccccc1.N#C/C=C/CO",
   "reaction_energy": 26
  }
 ]
}

{
 "reactant": "B/C=C(C)\\C(C)=C/C",
 "reactions_kcal_mol": [
  {
   "product": "CC1=CB[C@H](C)[C@@H]1C",
   "reaction_energy": -25
  },
  {
   "product": "BC/C(C)=C(/C)C=C",
   "reaction_energy": 3,
   "type": "[1,5] hydrogen shift"
  },
  {
   "product": "BC=C=C(C)C=C.C",
   "reaction_energy": 29,
   "type": "loss of methane"
  }
 ]
}

{
 "reactant": "CC(CO)Cc1ccccc1",
 "reactions_kcal_mol": [
  {
   "product": "C[C@H]1CO[C@@]2(C=CC=CC2)C1",
   "reaction_energy": 24
  },
  {
   "product": "C[C@H]1CO[C@@H]2C=CC=C[C@H]2C1",
   "reaction_energy": 22
  },
  {
   "product": "C=O.CCCc1ccccc1",
   "reaction_energy": 20,
   "type": "loss of formaldehyde"
  }
 ]
}

{
 "reactant": "O=COC1=CCCCO1",
 "reactions_kcal_mol": [
  {
   "product": "C=C.C=CC(=O)OC=O",
   "reaction_energy": 22,
   "type": "retro-[4+2] cycloaddition"
  },
  {
   "product": "C=CCCC(=O)OC=O",
   "reaction_energy": -4
  },
  {
   "product": "C=CC/C=C(\\O)OC=O",
   "reaction_energy": 12
  },
  {
   "product": "C1=COCCC1.O=C=O",
   "reaction_energy": -17,
   "type": "loss of carbon dioxide"
  }
 ]
}